Easiest reactions found, calculated (gas phase, electronic energies; products apart)

Start: CCOC(Cl)(OCO)[SiH2]C

| product | barrier (kcal/mol) | reaction energy (kcal/mol) | kind |
|---|---|---|---|
| CCO[C@H](OCO)[Si@@H](C)Cl | 31.0 ± 0.7 | -31.3 ± 0.7 |  |
| CCO[C@]1(Cl)OCO[Si@@H]1C.[H][H] | 46.4 ± 0.8 | -10.5 ± 0.7 | loss of hydrogen |
| CCO[C@H](Cl)[Si@H](C)OCO | 46.6 ± 0.7 | -34.2 ± 0.7 |  |
| C=O.CCOC(O)(Cl)[SiH2]C | 50.5 ± 0.7 | 16.7 ± 0.7 | loss of formaldehyde |
| C=C.C[SiH2]C(O)(Cl)OCO | 58.0 ± 0.7 | 20.3 ± 0.7 | loss of ethylene |
| CCOC(Cl)[SiH2]C.O=CO | 78.3 ± 0.7 | -5.0 ± 0.7 | loss of formic acid |

Start: C/C=N/C(=C\Cl)CC

| product | barrier (kcal/mol) | reaction energy (kcal/mol) | kind |
|---|---|---|---|
| CCC1=N[C@H](C)[C@@H]1Cl | 44.9 ± 0.6 | 2.0 ± 0.6 | ring closure (ring of 4) |
| C=CN/C(=C\Cl)CC | 69.5 ± 0.6 | 1.6 ± 0.6 | [1,3] hydrogen shift |

Start: C=C=C([C@@H](C)N)[C@H](O)F

| product | barrier (kcal/mol) | reaction energy (kcal/mol) | kind |
|---|---|---|---|
| CC#CC(C)N.O=CF | 43.8 ± 0.6 | 11.2 ± 0.6 |  |
| C=C=C(C=O)C(C)N.F | 47.8 ± 0.6 | 11.2 ± 0.6 | loss of hydrogen fluoride |
| CC#CC(O)F.CC=N | 55.1 ± 0.6 | 25.1 ± 0.6 |  |
| C#C/C(=C\O)C(C)N.F | 66.0 ± 0.8 | 18.3 ± 0.6 | loss of hydrogen fluoride |
| C=CN.CC#CC(O)F | 66.5 ± 0.6 | 28.1 ± 0.6 |  |
| C=C(O)/C(=C\F)C(C)N | 72.7 ± 0.7 | -3.3 ± 0.6 | [1,3] shift of a group |

Start: C=C(C)OC1=CP1

| product | barrier (kcal/mol) | reaction energy (kcal/mol) | kind |
|---|---|---|---|
| C=C(C)O[C]C=P | 36.9 ± 0.5 | 24.5 ± 0.5 | ring opening |
| CC1=[O+]C([PH-])=CC1 | 41.1 ± 0.6 | 5.2 ± 2.1 | [1,5] shift of a group |
| C[C-](C)/[O+]=C1C=P/1 | 42.1 ± 0.5 | 31.3 ± 2.1 | [1,5] hydrogen shift |
| CC1=[O+][C-]2PC2C1 | 48.5 ± 0.6 | 22.2 ± 0.5 | ring closure (ring of 5) |
| C#CC.O=C1CP1 | 56.2 ± 0.5 | 14.7 ± 0.5 |  |
| CC(=O)CC1=CP1 | 57.3 ± 0.6 | -21.9 ± 0.5 | [1,3] shift of a group |
| C=C=C.O=C1CP1 | 59.3 ± 0.5 | 16.0 ± 0.5 |  |

Start: C[C@H]1C[C@@](C)(O)[C@H](O)S1

| product | barrier (kcal/mol) | reaction energy (kcal/mol) | kind |
|---|---|---|---|
| C[C@H](S)C[C@@](C)(O)C=O | 53.6 ± 0.6 | 11.1 ± 0.6 |  |
| C=CC[C@@](C)(O)[C@H](O)S | 71.5 ± 0.6 | 20.4 ± 0.6 |  |
| C=C1C[C@H](C)S[C@H]1O.O | 73.0 ± 0.6 | 17.8 ± 0.6 | loss of water |
| CC1=C(O)SC(C)C1.O | 78.5 ± 0.6 | 13.3 ± 0.6 | loss of water |
| CC(=O)C(O)SC(C)C | 88.6 ± 0.6 | 7.0 ± 0.6 |  |

Start: CN(F)O[C@]12ON[C@H]1S2

| product | barrier (kcal/mol) | reaction energy (kcal/mol) | kind |
|---|---|---|---|
| CN(F)O/C([S-])=C\[NH+]=O | 17.2 ± 0.7 | -22.5 ± 0.6 |  |
| CN(F)SC1NOC1=O | 21.2 ± 0.8 | -55.8 ± 0.6 |  |
| CN(F)OC(=O)C1NS1 | 21.3 ± 0.8 | -56.9 ± 0.6 |  |
| CN(F)OC(=O)SC=N | 30.9 ± 2.1 | -75.1 ± 0.7 |  |
| C=NO[C@]12ON[C@H]1S2.F | 42.2 ± 0.6 | -30.5 ± 0.6 | loss of hydrogen fluoride |
| CN(F)OC1(S)C=NO1 | 48.1 ± 0.7 | -11.6 ± 0.7 |  |